Isomers, calculated energies in kcal/mol (gas phase, no zero-point energy; best shapes found)

| isomer | energy |
|---|---|
| O=P([O-])(O)OCc1ccco1 | 0.0 |
| O=P1([O-])OCC2(CC=CO2)O1 | 7.3 ± 0.8 |
| C=C1OC=CC1OP(=O)([O-])O | 13.9 ± 0.8 |
| O=P1(O)OC/C(=C\C=C/[O-])O1 | 29.3 ± 0.8 |

| isomer | energy |
|---|---|
| COC1(C)CCNSC1 | 0.0 |
| C=CC(C)(O)CSNC | 5.6 ± 0.6 |
| C=CC(C)(COC)SN | 13.6 ± 0.6 |
| C=CC(C)(CSN)OC | 14.0 ± 0.6 |
| CO[C@]1(CSN)C[C@@H]1C | 18.6 ± 0.6 |

| isomer | energy |
|---|---|
| NC1=NCCC1O | 0.0 |
| N=C1NCCC1O | 1.1 ± 0.5 |
| N/C=N/CCC=O | 12.0 ± 0.5 |
| CC/N=C(/N)C=O | 12.9 ± 0.5 |
| N=C=NCCCO | 19.6 ± 0.5 |
| N[C@]12NCC[C@H]1O2 | 22.4 ± 0.5 |

| isomer | energy |
|---|---|
| CCC/C=C/Bc1ccc(Cl)cc1 | 0.0 |
| C=C(CC)CBc1ccc(Cl)cc1 | 3.8 ± 0.9 |
| Clc1ccc(BCC2CCC2)cc1 | 11.1 ± 0.9 |

| isomer | energy |
|---|---|
| CC(=O)O/N=C\CCl | 0.0 |
| CC(=O)/C(CCl)=N\O | 5.3 ± 0.6 |
| CC(=O)C(CCl)N=O | 22.1 ± 0.6 |

| isomer | energy |
|---|---|
| CC(C)C1N=NCO1 | 0.0 |
| CC(C)C1=[NH+][N-]CO1 | 25.3 ± 0.6 |
| CC(C)C1[N-][NH+]=CO1 | 25.4 ± 0.6 |

| isomer | energy |
|---|---|
| CB1C=CC=CO1 | 0.0 |
| CBc1ccco1 | 39.9 ± 0.5 |
| BCc1ccco1 | 58.9 ± 0.5 |
| C/B=C/C=C\C=O | 74.5 ± 0.5 |
| C=[BH-]C1=[O+]CC=C1 | 79.2 ± 0.5 |
| CBC1=CC[C]O1 | 100.4 ± 0.5 |
| C=[BH-]C1C=CC=[O+]1 | 101.8 ± 0.6 |

| isomer | energy |
|---|---|
| CCCP(S)S | 0.0 |
| CCP(S)CS | 11.5 ± 0.4 |
| CP(CS)CS | 24.8 ± 0.4 |
| CC[PH]1(S)CS1 | 32.8 ± 0.4 |

| isomer | energy |
|---|---|
| CC1(C)BC=C2SC=CC21 | 0.0 |
| C=C(C)BCc1cccs1 | 0.5 ± 0.7 |
| C=C1BC[C@H]2SC=C[C@@H]2C1 | 1.7 ± 0.7 |
| C=C1BCC2(CC=CS2)C1 | 5.7 ± 0.7 |
| CC(C)=[BH-]/C=C1\C=CC=[S+]1 | 20.5 ± 2.1 |
| C=C(C)B1CC12C=CCS2 | 31.9 ± 0.7 |
| C=C(C)[B-]12CC13C=CC[S+]23 | 33.6 ± 0.7 |

| isomer | energy |
|---|---|
| CCC(Cl)(NC)C(N)=O | 0.0 |
| C/N=C(/C)C(N)(Cl)OC | 34.6 ± 0.6 |
| C=C(NC)C(N)(Cl)OC | 35.0 ± 0.6 |